Computed reactions and their energies (gas phase, no zero-point energy; reactants and products apart; machine-learned potential, ±0.6 kcal/mol)

CO[P:1](OC)(OC)=[O:2].[FH:3]>>CO[P:1](OC)(OC)([OH:2])[F:3]
broken F3–H4; formed P1–F3, O2–H4
energy change 1 kcal/mol

COP(=O)(OC)[O:1][CH3:2].[FH:3]>>COP(=O)(OC)[OH:1].[CH3:2][F:3]
broken O1–C2, F3–H4; formed O1–H4, C2–F3
energy change 2 kcal/mol

COP(=O)(OC)O[CH3:1].[FH:2]>>COP(=O)(OC)O[CH2:1][F:2].[H:3][H:4]
broken C1–H3, F2–H4; formed C1–F2, H3–H4
energy change 19 kcal/mol